[R]C1CO1 with hydrogen bromide: calculated barriers against R (gas phase, electronic energies; relative to separate molecules; closed-shell steps only; lowest routes found; machine-learned potential, ±0.5 kcal/mol)

R = fluoro: Br.FC1CO1 → FCOCBr

R,barrier relative to R = H / kcal/mol,reaction energy / kcal/mol
dihydroxyboryl,-1,-24
cyanomethyl,2,-24
carboxymethyl,0,-25
dimethylphosphino,-4,-24
fluoro,7,-25
H,0,-25
(R = H: 53 kcal/mol)